Loss of acetaldehyde, calculated (gas phase, electronic energies; products apart; closed-shell steps only; machine-learned potential, ±0.6 kcal/mol)

(barrier, reaction energy; kcal/mol)
- C=C(S)C(C)O → C=CS.CC=O: 88, 17
- C=N[C@@H](N)CS[C@@H](C)O → C=NC(N)CS.CC=O: 52, 15
- CCOC1(O)C[SiH2]C=N1 → CC=O.OC1=NC[SiH2]C1: 40, 1
- C=COC1C=C(Cl)CC1 → CC=O.ClC1=C=CCC1: 78, 68
- C[C@@H](O)OC[C@@](C)(F)Br → CC(F)(Br)CO.CC=O: 48, 12
- CC(C)[C@@](F)(C=O)[C@@H](C)O → CC(C)/C(F)=C/O.CC=O: 41, 21
- C=C[C@@](O)(C(N)=O)[C@H](C)O → C=C/C(O)=C(\N)O.CC=O: 41, 37
- C/C=C/C(C)(CC)C(C)=O → C=C(/C=C/C)CC.CC=O: 81, 25
- C=C[C@@](C)(CS)[C@H](C)O → C/C=C(/C)CS.CC=O: 49, 11
- C=C[C@@](C)(CS)[C@H](C)O → C/C=C(\C)CS.CC=O: 50, 11